Retro-[2+2] cycloaddition: 12 computed examples (gas phase, electronic energies; products apart; closed-shell steps only)

barrier, reaction energy in kcal/mol
C/C(=C\N)OC1(C)CCS1 → C=C.CC(=S)O/C(C)=C/N: 61.9 ± 0.7, 15.6 ± 0.7
FC[C@@]12CS[C@@H]1CCOC2=S → C=S.FCC1=CCCOC1=S: 65.1 ± 2.1, 27.0 ± 0.8
CCCN1COO1 → C=O.CCCN=O: 23.3 ± 2.1, -43.6 ± 0.5
COC1=C(C)C(C)N1C → C/C=N/C.CC#COC: 90.2 ± 0.7, 35.3 ± 0.6
C=CN(C)CC1CCC1 → C=C.C=CCN(C)C=C: 67.9 ± 2.1, 22.8 ± 0.6
CC[C@@]1(O)[C@@H]2CC[C@@H]21 → C=C.CCC1(O)C=C1: 84.3 ± 2.0, 42.9 ± 0.3
CCC1(C(P)=S)OCO1 → C=O.CCC(=O)C(P)=S: 35.4 ± 0.6, -2.2 ± 0.6
C[C@@]1(F)OC(=O)[C@H]1Cl → C/C(F)=C\Cl.O=C=O: 42.2 ± 0.6, -8.1 ± 0.6
C[C@@H]1[C@@H](C(O)=C=O)C(=N)N1O → C/C=C/C(O)=C=O.N=C=NO: 57.8 ± 0.8, 26.5 ± 0.8
N[C@@]1(F)CO[C@H]1Br → C=C(N)F.O=CBr: 63.5 ± 0.5, 1.9 ± 0.5
O=CC1PCC1=O → C=C=O.O=CC=P: 46.3 ± 0.5, 31.9 ± 0.5
CC1CC(=C=C(O)F)S1 → C=CC.OC(F)=C=C=S: 56.1 ± 2.1, 17.9 ± 0.6